Isomers by computed energy, kcal/mol (electronic energies, gas phase; best shapes found; ±0.7 kcal/mol)

| isomer | energy |
|---|---|
| NC12CPCP1NC=C2Cl | 0 |
| CPCP1=NC=C(Cl)C=1N | 4 |
| CP1CP2NC=C(Cl)C12N | 5 |
| NC1C(Cl)=CN2CPCP12 | 11 |
| CPC=P1=C(N)C(Cl)=CN1 | 30 |